Substituent effects on [R]CCCN (loss of ammonia), computed (gas phase, electronic energies; products apart; closed-shell steps only; lowest routes found)

R = dimethylphosphino: CP(C)CCCN → C=CCP(C)C.N

R,barrier / kcal/mol,reaction energy / kcal/mol
silyl,73.3 ± 0.4,+13.6 ± 0.3
trifluoromethoxy,66.7 ± 0.6,+16.9 ± 0.6
propynyl,70.4 ± 0.5,+15.1 ± 0.5
acetamido,70.8 ± 0.6,+15.1 ± 0.6
phenyl,70.4 ± 0.7,+15.1 ± 0.7
2-thienyl,73.2 ± 0.6,+15.5 ± 0.6
2-hydroxyethyl,73.0 ± 0.5,+13.3 ± 0.5
propargyl,73.2 ± 0.5,+14.8 ± 0.5
methoxy,70.0 ± 0.4,+15.8 ± 0.4
isopropenyl,73.0 ± 0.5,+14.2 ± 0.5
chloro,66.3 ± 0.3,+16.2 ± 0.3
benzyl,74.3 ± 0.8,+14.2 ± 0.8
allyl,73.6 ± 0.5,+14.1 ± 0.5
formyl,67.8 ± 0.4,+16.2 ± 0.4
4-pyridyl,72.9 ± 0.7,+15.6 ± 0.7
trifluoromethyl,70.1 ± 0.6,+16.0 ± 0.6
dimethylphosphino,71.7 ± 0.5,+13.2 ± 0.5
hydroxymethyl,69.5 ± 0.5,+13.0 ± 0.4
2-oxopropyl,73.7 ± 0.6,+14.3 ± 0.6
hydroxy,70.3 ± 0.4,+18.0 ± 0.3
cyanomethyl,66.8 ± 0.5,+15.1 ± 0.5
fluoro,66.5 ± 0.4,+16.3 ± 0.3
mercapto,72.0 ± 0.4,+14.1 ± 0.3
dihydroxyboryl,70.4 ± 0.5,+11.5 ± 0.5
fluoromethyl,68.5 ± 0.4,+14.9 ± 0.4
chloromethyl,71.5 ± 0.4,+14.9 ± 0.4
trimethylsilyl,73.6 ± 0.6,+12.7 ± 0.6
acetoxy,68.2 ± 0.6,+15.8 ± 0.6
ethyl,74.2 ± 0.4,+14.0 ± 0.4
methylthio,72.1 ± 0.4,+13.2 ± 0.4
amino,72.8 ± 0.4,+14.8 ± 0.3
isopropyl,73.7 ± 0.5,+13.5 ± 0.5
tert-butyl,73.7 ± 0.6,+13.5 ± 0.6
carboxy,71.4 ± 0.5,+16.5 ± 0.5
difluoromethyl,69.2 ± 0.5,+14.7 ± 0.5
methyl,73.7 ± 0.4,+14.1 ± 0.3
cyano,67.1 ± 0.5,+16.5 ± 0.4
oxiranyl,75.3 ± 0.5,+15.7 ± 0.5